Calculated barriers (gas phase, no zero-point energy)

Reactions of CS[C@]1(Cl)B(C)CC[C@H]1C

| product | barrier (kJ/mol) | kind |
|---|---|---|
| CSB1CC[C@@H](C)[C@]1(C)Cl | 149 ± 3 |  |
| CSB(C)[C@]1(Cl)CC[C@H]1C | 160 ± 3 |  |
| C=C[C@@H](C)[C@@](Cl)(BC)SC | 194 ± 3 |  |
| C/B=C/C[C@@H](C)[C@H](Cl)SC | 283 ± 3 |  |
| CB1CC[C@@H](C)[C@@](C)(Cl)S1 | 288 ± 3 |  |
| C=C(C)C1(Cl)[S+](C)[B-]1(C)C | 375 ± 9 |  |